Dissociation: 6 computed examples (gas phase, no zero-point energy; products apart, ions in contact; machine-learned potential)

(reaction energy, barrier; kcal/mol)
- C#CC(=C)OO/N=C(\C)C=C → C#CC(=C)[O-].C=CC(C)=[N+]=O: -4.7 ± 2.2, 8.9 ± 0.8
- CC[C@@H]1CN[C@](C)(Cl)OC1 → CCC1C[NH+]=C(C)OC1.[Cl-]: -1.7 ± 0.7, 9.0 ± 0.7
- O=C=C(O)F → O[C]F.[C-]#[O+]: 2.5 ± 0.4, 15.6 ± 0.3
- CC(C)(C)C(Cl)C#[O+] → CC(C)(C)[CH+]Cl.[C-]#[O+]: 15.1 ± 0.6, 17.2 ± 0.6
- C=C(C)NC(Br)CC → C=C(C)/[NH+]=C/CC.[Br-]: 9.4 ± 0.6, 20.6 ± 0.6
- NSC(O)Br → N[S-].[OH+]=CBr: 53.4 ± 2.0, 54.9 ± 2.0